Reactions found by calculation (electronic energies, gas phase; products apart; ±0.7 kcal/mol)

C/C(OCOC=N)=C(/[NH2:1])[OH:2] → C/C(OCOC=N)=C(/[NH3+:1])[O-:2] ([1,3] hydrogen shift): broken O2-H3; formed N1-H3; Ea = 40.3 kcal/mol, reaction energy 17.8 kcal/mol

C/[C:1](OCOC=N)=C(/N)[OH:2] → C[CH:1](OCOC=N)C(N)=[O:2] ([1,3] hydrogen shift): broken O2-H3; formed C1-H3; Ea = 47.5 kcal/mol, reaction energy -25.7 kcal/mol

C/C(OCOC=N)=[C:1](/[NH2:2])[OH:3] → CC(OCOC=N)=[C:1]=[NH:2].[OH2:3] (loss of water): broken C1-O3, N2-H4; formed O3-H4; Ea = 70.4 kcal/mol, reaction energy 29.6 kcal/mol